Calculated relative energies of isomers, kcal/mol (gas phase, no zero-point energy; best shapes found; from a machine-learned potential, ±0.6 kcal/mol)

C/N=C/SC(F)OC  0.0
CO[C@H](F)S[C@H]1CN1  14.7
[CH2-]/[NH+]=C\SC(F)OC  30.7

FC1(CSCBr)C=CCO1  0.0
O[C@H]1CC=C(F)[C@H]1SCBr  2.1
O=CC/C=C(/F)CSCBr  5.5
O[C@H]1C[C@H]1/C(F)=C\SCBr  23.7
O[C@H]1C[C@H]1/C(F)=C/SCBr  25.5

C=C1C(N)CCC1(C)C  0.0
C=CC(N)C(C)=C(C)C  19.0
C=C(C)[C@]1(C)[C@H](C)[C@H]1N  22.8
C=C[C@]1(N)[C@H](C)C1(C)C  24.5
C=C[C@H]1N[C@]1(C)C(C)C  25.5

CC(=N)/C(Cl)=C/SS  0.0
C=C(N)/C(Cl)=C/SS  4.8
NC1=C(Cl)C(SS)C1  8.7
C=C(N)C(Cl)[C]SS  43.9

B[C@H]1[C@@H]2NO[C@H]1C[C@@H]2C#N  0.0
B[C@H]1C=C(C#N)C[C@@H]1ON  6.8
[NH+]#CC12CC(ON)C3[BH-]1C32  43.4

C=CC/C(=C\C)CBr  0.0
C/C=C(/CBr)C1CC1  6.3
C=C[C@]1(CBr)C[C@@H]1C  6.5

N#C[C@]12CC[C@H]1CCO2  0.0
C=C[C@@H]1CC[C@@]1(O)C#N  8.6
N#CC1=CCC1CCO  10.8
N=C=C1CCC1CC=O  27.1
N=C=C1CCC=CCO1  29.1

C=CCCS(=O)(=O)C=C  0.0
O=S12=CCCC(CC1)O2  20.3
O=S12=CCC(CC1)CO2  21.7
C=C1CC=S(=O)(O)CC1  22.7
C=CS1(=O)=CCC(C)O1  35.3
C=C=S1(=O)CCCCO1  44.0
C=C=S(=O)(O)CCC=C  55.6
C=CCOS(=C)(=O)C=C  56.5

CO/C(CNC=O)=N/Cl  0.0
C=C(O)NCC(=O)NCl  1.2
OCC1NC/C(=N\Cl)O1  7.2
OC1CO/C(=N/Cl)CN1  9.5
ClN[C@]12CN[C@H](CO1)O2  13.1
NC/C(=N\Cl)OCC=O  16.4
O[C@H]1CO[C@]2(NCl)CN12  31.1

CC1=N[C@H](F)O[C@H]1F  0.0
C=C(NC=O)C(F)F  1.3
C=C1N[C@H](F)O[C@H]1F  6.4
C=C(F)C(F)OC=N  22.5
FC[C-]1[NH+]=COC1F  45.4
C[C-]1[NH+]=C(F)OC1F  49.0